Loss of ethane, calculated reaction energy and barrier (electronic energies, gas phase; products apart; closed-shell steps only; from a machine-learned potential)

(reaction energy, barrier; kcal/mol)
CC[C@H](OC)[Si@](C)(S)CC → CC.CCC(OC)[Si](C)=S: 22.0 ± 0.7, 51.0 ± 0.7
C=C[SiH](N)CC → C=C[SiH]=N.CC: 48.1 ± 0.4, 80.5 ± 0.4
C#CC(=C)N(N)C(S)CC → C#CC(=C)N(N)C=S.CC: 7.0 ± 0.7, 82.4 ± 0.7
C/C=C(/C)C/C=N\CC → C/C=C(/C)C1C=N1.CC: 38.1 ± 0.6, 90.8 ± 2.1
C=C1[C@H](F)CN[C@@]1(C)CC → C=C1C(C)=NCC1F.CC: 8.9 ± 0.7, 99.7 ± 0.7
CCC(N)(F)CN → CC.N=C(F)CN: 19.9 ± 0.5, 107.4 ± 0.5